Calculated reaction energies (gas phase, electronic energies; relative to separate molecules; products apart, ions in contact; closed-shell steps only; from a machine-learned potential, ±0.5 kcal/mol)

Reactant: COCB(O)O
Product: CO.OB1CO1
Reaction energy: 50.5 kcal/mol

Reactant: COCB(O)O
Product: COC.O=BO
Reaction energy: 27.6 kcal/mol

Reactant: COCB(O)O
Product: O.OB1COC1
Reaction energy: 74.5 kcal/mol

Reactant: COCB(O)O
Product: OB1COCO1.[H][H]
Reaction energy: 28.2 kcal/mol

Reactant: COCB(O)O
Product: COC1OB1O.[H][H]
Reaction energy: 63.8 kcal/mol

* * *

Reactant: COCOc1ccccc1.O=[O+][O-]
Product: COCO[C@@]12C=CC=C[C@@H]1OOO2
Reaction energy: -27.2 kcal/mol

Reactant: COCOc1ccccc1.O=[O+][O-]
Product: COCOC1=C[C@@H]2OOO[C@@H]2C=C1
Reaction energy: -20.3 kcal/mol

Reactant: COCOc1ccccc1.O=[O+][O-]
Product: COCOC1=CC=C[C@@H]2OOO[C@H]12
Reaction energy: -21.9 kcal/mol

Reactant: COCOc1ccccc1.O=[O+][O-]
Product: OOOCOCOc1ccccc1
Reaction energy: -46.9 kcal/mol

Reactant: COCOc1ccccc1.O=[O+][O-]
Product: COCOc1ccccc1OOO
Reaction energy: -39.5 kcal/mol

Reactant: COCOc1ccccc1.O=[O+][O-]
Product: COCOc1cccc(OOO)c1
Reaction energy: -42.6 kcal/mol

* * *

Reactant: COC[N+](=O)[O-].CS
Product: COC[N+]([O-])(O)SC
Reaction energy: 16.9 kcal/mol

Reactant: COC[N+](=O)[O-].CS
Product: C=O.C[SH+]C.O=N[O-]
Reaction energy: 30.9 kcal/mol

* * *

Reactant: COCNC(C)=O.O=CO
Product: COCNC(C)(O)OC=O
Reaction energy: 6.9 kcal/mol

Reactant: COCNC(C)=O.O=CO
Product: CC(=O)NCOCC(O)O
Reaction energy: -1.3 kcal/mol

Reactant: COCNC(C)=O.O=CO
Product: C=O.CC(=O)NCOCO
Reaction energy: 22.2 kcal/mol